Easiest reactions found, calculated (electronic energies, gas phase; relative to separate molecules; ±0.03 eV)

CC1CN=NS1.CCC1=C[SiH2]1

| product | reaction energy (eV) | barrier (eV) |
|---|---|---|
| C/C=C1\[SiH2][C@H]1N1NC[C@@H](C)S1 | 0.36 | 1.76 |
| CC[C@H]1[SiH2][C@@H]1N1N=C[C@H](C)S1 | -0.60 | 1.84 |